Computed reactions, easiest found (gas phase, electronic energies; from a machine-learned potential, ±0.6 kcal/mol)

Start: C/N=C(/O)NC(C)(C)N
→ CNC(=O)NC(C)(C)N: ΔE = -22.3 kcal/mol, Ea = 29.1 kcal/mol  ([1,3] hydrogen shift)